Calculated reaction energies (electronic energies, gas phase; machine-learned potential, ±3 kJ/mol)

# C=C=C(CO)N=C=C(C)Br
  CC(Br)(C#N)CC#CCO   reaction energy -121 kJ/mol  ([3,3] sigmatropic shift)
  C=C1C(CO)=N/C1=C(\C)Br   reaction energy -97 kJ/mol  (ring closure (ring of 4))
  C=C=C1COC(C(C)Br)=N1   reaction energy -150 kJ/mol
  C=CC1(CO)N=C1C(=C)Br   reaction energy -34 kJ/mol
  CC(Br)=C=NC1=C(C)OC1   reaction energy -27 kJ/mol